N=CCCF with 6 partners: lowest computed barriers found (electronic energies, gas phase; relative to separate molecules; closed-shell steps only; machine-learned potential, ±2 kJ/mol)

- 1,3-butadiene → FCCC1CC=CCN1 (barrier 102 kJ/mol, reaction energy -133 kJ/mol)
- hydroxylamine → NOC(N)CCF (barrier 173 kJ/mol, reaction energy -79 kJ/mol)
- vinyl alcohol → NC(CC=O)CCF (barrier 75 kJ/mol, reaction energy -114 kJ/mol)
- pyridine → FCCC1NC2C=CN1C=C2 (barrier 188 kJ/mol, reaction energy 110 kJ/mol)
- silane → FCCCN[SiH3] (barrier 199 kJ/mol, reaction energy -151 kJ/mol)
- hydrogen sulfide → NC(S)CCF (barrier 103 kJ/mol, reaction energy -71 kJ/mol)